Calculated relative energies of isomers, eV (gas phase, electronic energies; best shapes found; from a machine-learned potential, ±0.03 eV)

C=NC1(CC=O)C=CNC1  0.00
C/N=C1\CN=C=CC(O)C1  1.12
C#CNCC(/C=C\O)=N\C  1.30
C#CNC/C(CC=O)=N\C  1.38